Calculated reaction path (gas phase, no zero-point energy; from a machine-learned potential, ±8 kJ/mol)

CC(=N)N=S → CC12N=S1N2

9
reactant, positions in Å
C -0.458 0.914 0.644
C -0.036 -0.241 -0.203
N -0.528 -1.405 -0.083
N 0.890 0.123 -1.224
S 2.352 -0.440 -1.131
H -0.797 1.736 0.018
H -1.250 0.594 1.312
H 0.393 1.268 1.226
H -0.101 -2.048 -0.750

9
transition state, 117 kJ/mol above the reactant
C -0.665 0.902 0.587
C 0.192 -0.042 -0.188
N 0.210 -1.362 0.157
N 0.991 0.353 -1.156
S 2.122 -0.843 -1.258
H -0.809 1.811 0.011
H -1.625 0.458 0.831
H -0.161 1.159 1.519
H 0.211 -1.933 -0.693

9
product, -38 kJ/mol relative to the reactant
C -0.770 0.838 0.434
C 0.347 0.120 -0.220
N 0.784 -1.174 0.086
N 1.176 0.568 -1.121
S 1.952 -0.969 -1.194
H -0.833 1.839 0.020
H -1.717 0.325 0.262
H -0.607 0.903 1.508
H 0.133 -1.947 0.034

Bond lengths, start to saddle to product (Å; atoms in order): C2–S5 2.57, 2.35, 2.17; N3–S5 3.21, 2.44, 1.75